Computed reactions, easiest found (gas phase, no zero-point energy; reactants and products apart; closed-shell steps only; from a machine-learned potential, ±0.6 kcal/mol)

{
  "reactant": "NC1COCC(=S)CN1",
  "reactions_kcal_mol": [
    {
      "product": "N.S=C1CN=CCOC1",
      "barrier": 55.4,
      "reaction_energy": 15.5,
      "type": "loss of ammonia"
    },
    {
      "product": "NC1COC=C(S)CN1",
      "barrier": 57.3,
      "reaction_energy": 2.1,
      "type": "[1,3] hydrogen shift"
    },
    {
      "product": "NC1COCC(S)=CN1",
      "barrier": 58.0,
      "reaction_energy": -1.9,
      "type": "[1,3] hydrogen shift"
    },
    {
      "product": "N=CCOCC(=S)CN",
      "barrier": 59.2,
      "reaction_energy": 14.2
    },
    {
      "product": "C=C(S)COCC(=N)N",
      "barrier": 60.1,
      "reaction_energy": -1.0
    },
    {
      "product": "N/C=C/OCC(=S)CN",
      "barrier": 79.1,
      "reaction_energy": 15.5
    },
    {
      "product": "C=C(N)NCC(=S)CO",
      "barrier": 79.4,
      "reaction_energy": 0.1
    }
  ]
}

---

{
  "reactant": "C=CC1=CNC1.O[C@@H]1C2=C[C@]21Cl",
  "reactions_kcal_mol": [
    {
      "product": "O[C@H]1C(Cl)=C[C@@]12C[C@@H]2C1=CNC1",
      "barrier": 1.3,
      "reaction_energy": -56.6
    }
  ]
}